Isomers, calculated energies in kcal/mol (gas phase, electronic energies; best shapes found; machine-learned potential, ±0.4 kcal/mol)

isomer,energy
CC1([SiH3])NCC=CC1=N,0.0
C[C@@]1([SiH3])N2CC=C[C@@]21N,17.0
CC1=[NH+]CC=CC1(N)[SiH2-],28.2
C=C([SiH3])C(N)=C=CCN,28.4
CC1([SiH3])NCC=C=C1N,39.9
C#C[C@@H](N)[C@@](C)([SiH3])N=C,41.5

isomer,energy
C=C/C(C(=C)N)=C(\C)N,0.0
C=C(N)C1=CCC1(C)N,9.9
C/C(N)=C1\C=CC1(C)N,11.5

isomer,energy
C=NC(=N)NC,0.0
C=N/C(N)=N\C,2.8
CNN(C)C#N,24.9
C=[NH+]C(=N)[N-]C,30.0
CN1C(=N)N1C,44.1
CNC1=NN1C,48.4

isomer,energy
FC1=CCN=N1,0.0
FC1C=CN=N1,5.5
FC1=NN2CC12,38.4
F[C@@]12C[C@@H]1N=N2,49.2
C=C[N-][N+]#CF,54.0